Isomers, calculated energies in kJ/mol (electronic energies, gas phase; best shapes found; from a machine-learned potential, ±2 kJ/mol)

NOCC1CC1=O < C#CC(O)CON < C=C1OC1CON < C=C([O-])/C=C/O[NH3+]
0, 22, 34, 248

C=CC#CCCNC=O < NCCC1=C=CC=CO1 < C1=CCC2NCCC=1O2 < [O-]C1=C=CC/C=[NH+]/CC1
0, 137, 145, 182

CC(=O)NC(O)=C=N < C/C(O)=N\C(O)=C=N < C=C(O)NC(O)=C=N < C/C([O-])=N/C([OH2+])=C=N
0, 49, 111, 265

C/C=C(/C=N)OC < COC1=CNC1C < CCC1(OC)C=N1 < C=[O+][C-](C=N)CC
0, 67, 84, 147